Calculated relative energies of isomers, kcal/mol (electronic energies, gas phase; best shapes found; ±0.7 kcal/mol)

isomer,energy
NC1(N)C=CCC(CCl)C1,0.0
N[C@]12C[C@H](CCl)CC[C@H]1N2,11.8
NC1(N)C[C@]2(CCl)CC[C@H]12,26.0